Calculated barriers (gas phase, no zero-point energy; relative to separate molecules; closed-shell steps only; from a machine-learned potential, ±0.8 kcal/mol)

reaction, barrier (kcal/mol)
CC1=CC=NC1.O=C1SNC1=S>>C[C@@]12C=CN(C1)S[C@]21NSC1=O,16
CC1=CC=NC1.O=C1SNC1=S>>CC1=CN=C[C@@H]1[C@@]1(S)NSC1=O,23
CC1=CC=NC1.O=C1SNC1=S>>CC1=C[C@@H](S[C@@H]2NSC2=O)N=C1,24
CC1=CC=NC1.O=C1SNC1=S>>C[C@@]12CN=C[C@@H]1OC1=C(NS1)S2,28
CC1=CC=NC1.O=C1SNC1=S>>CC1=CCN(SC2=NSC2=O)C1,30
CC1=CC=NC1.O=C1SNC1=S>>C=C1CN=C[C@@H]1[C@]1(O)SNC1=S,32
C[C@@H](O)[C@H]([SiH3])[C@@](F)(Cl)C=S>>CC1O[SH+][CH-]C(F)(Cl)C1[SiH3],58
C[C@@H](O)[C@H]([SiH3])[C@@](F)(Cl)C=S>>C[C@H]1OSC[C@](F)(Cl)[C@H]1[SiH3],62
C[C@@H](O)[C@H]([SiH3])[C@@](F)(Cl)C=S>>CC=O.FC(Cl)(C=S)C[SiH3],88
C[C@@H](O)[C@H]([SiH3])[C@@](F)(Cl)C=S>>C.O=C[C@H]([SiH3])[C@@](F)(Cl)C=S,91